Calculated reaction path (electronic energies, gas phase; from a machine-learned potential, ±0.8 kcal/mol)

CCO/C(CC1=NC1)=N/C=S → CCOC(=C\C1=NC1)/N=C\S ([1,5] hydrogen shift)

Start (Å)
C 1.766 -0.206 -2.365
C 1.530 0.584 -1.105
O 0.326 0.067 -0.507
C -0.056 0.623 0.636
C -1.300 -0.010 1.212
C -1.880 -1.054 0.343
N -2.936 -1.283 -0.292
C -1.806 -2.341 -0.310
N 0.570 1.610 1.133
C 0.340 2.155 2.366
S 0.476 1.399 3.801
H 0.943 -0.075 -3.064
H 2.683 0.137 -2.842
H 1.870 -1.265 -2.141
H 1.388 1.646 -1.299
H 2.344 0.476 -0.390
H -2.043 0.767 1.393
H -1.033 -0.439 2.179
H -1.266 -2.444 -1.241
H -2.006 -3.252 0.241
H 0.138 3.224 2.328

Saddle point (Å), 23.3 kcal/mol above the start
C 2.045 -0.458 -2.082
C 1.582 0.560 -1.074
O 0.253 0.158 -0.668
C -0.315 0.802 0.329
C -1.486 0.258 0.895
C -2.068 -0.951 0.363
N -3.164 -1.576 0.375
C -1.957 -2.207 -0.345
N 0.312 1.879 0.833
C 0.403 2.031 2.140
S -0.168 1.033 3.388
H 1.372 -0.489 -2.937
H 3.041 -0.194 -2.434
H 2.086 -1.449 -1.636
H 1.523 1.564 -1.488
H 2.224 0.588 -0.197
H -2.197 0.980 1.282
H -0.894 0.185 2.170
H -2.002 -2.224 -1.427
H -1.514 -3.071 0.131
H 0.971 2.901 2.452

Product (Å), 7.9 kcal/mol from the start
C 2.279 -0.620 -1.755
C 1.698 0.390 -0.800
O 0.346 -0.026 -0.542
C -0.393 0.701 0.305
C -1.664 0.338 0.602
C -2.302 -0.802 0.032
N -3.410 -1.413 0.068
C -2.287 -1.962 -0.829
N 0.184 1.882 0.763
C 0.386 2.112 1.999
S 0.103 1.118 3.413
H 1.707 -0.643 -2.679
H 3.308 -0.354 -1.988
H 2.268 -1.615 -1.315
H 1.691 1.392 -1.223
H 2.254 0.414 0.138
H -2.237 0.968 1.267
H -0.461 0.095 2.750
H -2.427 -1.849 -1.897
H -1.817 -2.880 -0.502
H 0.820 3.071 2.267

Changing bonds at start, saddle and product (Å; atoms numbered as listed): C5–H18 1.09, 1.41, 2.47; S11–H18 2.88, 1.65, 1.34